Calculated reactions, lowest barriers found (gas phase, no zero-point energy; reactants and products apart; closed-shell steps only)

reactant: CCCN(S)[SiH](C)Br
product: CCCN[Si](C)(S)Br
barrier: 289 ± 3 kJ/mol
reaction energy: -154 ± 2 kJ/mol

reactant: CCCN(S)[SiH](C)Br
product: [CH2-][SiH](Br)[NH+](S)CCC
barrier: 293 ± 2 kJ/mol
reaction energy: 245 ± 2 kJ/mol

reactant: CCCN(S)[SiH](C)Br
product: C[Si]1(Br)CCCN1S.[H][H]
barrier: 338 ± 2 kJ/mol
reaction energy: 49 ± 2 kJ/mol

reactant: CCCN(S)[SiH](C)Br
product: C=CC.C[SiH](Br)NS
barrier: 341 ± 2 kJ/mol
reaction energy: 84 ± 2 kJ/mol

reactant: CCCN(S)[SiH](C)Br
product: C.SN1CCC[SiH]1Br
barrier: 351 ± 2 kJ/mol
reaction energy: 36 ± 2 kJ/mol

reactant: F[C@H]1N2COCC[C@@]12SP
product: FC1=NCOCCC1SP
barrier: 225 ± 9 kJ/mol
reaction energy: -78 ± 3 kJ/mol

reactant: F[C@H]1N2COCC[C@@]12SP
product: F[C@H]1N=COCC[C@H]1SP
barrier: 285 ± 9 kJ/mol
reaction energy: -87 ± 3 kJ/mol

reactant: F[C@H]1N2COCC[C@@]12SP
product: F.PSC12[C]N1COCC2
barrier: 311 ± 3 kJ/mol
reaction energy: 211 ± 3 kJ/mol

reactant: C=NC[C@H]1C[C@@H](F)[C@]1(C)O
product: C[C@@]12OCNC[C@H]1C[C@H]2F
barrier: 238 ± 3 kJ/mol
reaction energy: 21 ± 3 kJ/mol

reactant: C=NC[C@H]1C[C@@H](F)[C@]1(C)O
product: C=NC[C@H]1C=C[C@]1(C)O.F
barrier: 287 ± 3 kJ/mol
reaction energy: 92 ± 3 kJ/mol

reactant: C=NC[C@H]1C[C@@H](F)[C@]1(C)O
product: C=NCCCC(F)C(=C)O
barrier: 289 ± 9 kJ/mol
reaction energy: 0 ± 3 kJ/mol

reactant: C=NC[C@H]1C[C@@H](F)[C@]1(C)O
product: C=NC[C@H]1C[C@@H](F)C1=C.O
barrier: 320 ± 3 kJ/mol
reaction energy: 89 ± 3 kJ/mol

reactant: C=NC[C@H]1C[C@@H](F)[C@]1(C)O
product: C=NCCCC(F)C(C)=O
barrier: 323 ± 3 kJ/mol
reaction energy: -48 ± 3 kJ/mol

reactant: C=NC[C@H]1C[C@@H](F)[C@]1(C)O
product: C=NCC(CCF)C(C)=O
barrier: 337 ± 3 kJ/mol
reaction energy: -44 ± 3 kJ/mol

reactant: C=NC[C@H]1C[C@@H](F)[C@]1(C)O
product: C=NCC1CC(F)=C1C.O
barrier: 341 ± 3 kJ/mol
reaction energy: 77 ± 3 kJ/mol

reactant: O=C/C(CO)=N/C=C=S
product: O=CC(=C\O)/N=C\C=S
barrier: 87 ± 3 kJ/mol
reaction energy: -53 ± 3 kJ/mol

reactant: O=C/C(CO)=N/C=C=S
product: O=CC1COC(=S)C=N1
barrier: 195 ± 3 kJ/mol
reaction energy: -97 ± 3 kJ/mol

reactant: O=C/C(CO)=N/C=C=S
product: O=CC1=NCC(=S)OC1
barrier: 243 ± 3 kJ/mol
reaction energy: -101 ± 3 kJ/mol

reactant: CN/C=N/C1(C)CC1
product: CNC1CCC(C)=N1
barrier: 195 ± 2 kJ/mol
reaction energy: -86 ± 2 kJ/mol

reactant: CN/C=N/C1(C)CC1
product: C/N=C/NC1(C)CC1
barrier: 199 ± 2 kJ/mol
reaction energy: 0 ± 2 kJ/mol

reactant: CN/C=N/C1(C)CC1
product: C/C=C(C)/N=C/NC
barrier: 264 ± 2 kJ/mol
reaction energy: -46 ± 2 kJ/mol

reactant: CN/C=N/C1(C)CC1
product: CC/C(C)=N/C=N\C
barrier: 399 ± 2 kJ/mol
reaction energy: -32 ± 2 kJ/mol

reactant: C[C@H](O)[C@H]1OC1=C=O
product: CC(O)C=C=O.[C-]#[O+]
barrier: 118 ± 8 kJ/mol
reaction energy: -182 ± 1 kJ/mol

reactant: NC1=NCOC1(N)O
product: NC(=O)/C(N)=N\CO
barrier: 153 ± 2 kJ/mol
reaction energy: -20 ± 2 kJ/mol

reactant: NC1=NCOC1(N)O
product: N.NC1=NCOC1=O
barrier: 156 ± 2 kJ/mol
reaction energy: -13 ± 2 kJ/mol

reactant: NC1=NCOC1(N)O
product: N=C1OCN=C1N.O
barrier: 177 ± 2 kJ/mol
reaction energy: 23 ± 2 kJ/mol

reactant: NC1=NCOC1(N)O
product: C=NC(N)(O)C(N)=O
barrier: 191 ± 2 kJ/mol
reaction energy: -3 ± 2 kJ/mol

reactant: NC1=NCOC1(N)O
product: N=C(O)/C(N)=N\CO
barrier: 213 ± 2 kJ/mol
reaction energy: 40 ± 2 kJ/mol

reactant: NC1=NCOC1(N)O
product: NC1=[NH+]COC1(N)[O-]
barrier: 234 ± 2 kJ/mol
reaction energy: 99 ± 2 kJ/mol

reactant: NC1=NCOC1(N)O
product: N=C1NCOC1(N)O
barrier: 249 ± 2 kJ/mol
reaction energy: 31 ± 2 kJ/mol

reactant: C=C1N[C@]2(C)N[C@@]1(N)[C@H]2CN
product: C=C(N)[C@@]1(N)N=C(C)[C@@H]1CN
barrier: 183 ± 3 kJ/mol
reaction energy: -21 ± 3 kJ/mol

reactant: C=C1N[C@]2(C)N[C@@]1(N)[C@H]2CN
product: C=C(N/C(C)=C/CN)C(=N)N
barrier: 184 ± 4 kJ/mol
reaction energy: -44 ± 3 kJ/mol

reactant: C=C1N[C@]2(C)N[C@@]1(N)[C@H]2CN
product: C[C@]12N[C@](N)([C@H]3CN31)[C@H]2CN
barrier: 342 ± 3 kJ/mol
reaction energy: 95 ± 3 kJ/mol

reactant: C=C1N[C@]2(C)N[C@@]1(N)[C@H]2CN
product: C=C1NC(C)(CCN)NC1=N
barrier: 346 ± 3 kJ/mol
reaction energy: -113 ± 3 kJ/mol

reactant: CCN(S)C(C)C(C)=O
product: C=C(O)C(C)N(S)CC
barrier: 306 ± 3 kJ/mol
reaction energy: 49 ± 3 kJ/mol

reactant: CCN(S)C(C)C(C)=O
product: C[C@H]1N(S)CC[C@@]1(C)O
barrier: 334 ± 3 kJ/mol
reaction energy: -25 ± 3 kJ/mol

reactant: CCN(S)C(C)C(C)=O
product: C.CCN1SC(=O)C1C
barrier: 335 ± 3 kJ/mol
reaction energy: 34 ± 3 kJ/mol

reactant: B[C@]1(C)NC[C@@H]1C[SiH3]
product: C[BH2-]C1=[NH+]CC1C[SiH3]
barrier: 44 ± 2 kJ/mol
reaction energy: -18 ± 2 kJ/mol

reactant: B[C@]1(C)NC[C@@H]1C[SiH3]
product: CC1=[NH+]CC(C[SiH3])[BH2-]1
barrier: 46 ± 2 kJ/mol
reaction energy: -126 ± 2 kJ/mol

reactant: B[C@]1(C)NC[C@@H]1C[SiH3]
product: [BH3-]CC1=[NH+]CC1C[SiH3]
barrier: 93 ± 2 kJ/mol
reaction energy: 32 ± 2 kJ/mol

reactant: COC(C)(O)CS/C(Cl)=C/O
product: CC(=O)CS/C(Cl)=C/O.CO
barrier: 203 ± 3 kJ/mol
reaction energy: 55 ± 3 kJ/mol

reactant: COC(C)(O)CS/C(Cl)=C/O
product: CO/C(C)=C/S/C(Cl)=C/O.O
barrier: 292 ± 3 kJ/mol
reaction energy: 69 ± 3 kJ/mol

reactant: COC(C)(O)CS/C(Cl)=C/O
product: C=C(CS/C(Cl)=C/O)OC.O
barrier: 305 ± 3 kJ/mol
reaction energy: 83 ± 3 kJ/mol

reactant: COC(C)(O)CS/C(Cl)=C/O
product: C.COC(=O)CS/C(Cl)=C/O
barrier: 384 ± 3 kJ/mol
reaction energy: -7 ± 3 kJ/mol

reactant: NSCC1=CC1.O=CC(=S)N=O
product: C=C(/C=[S+]\C(C=O)=N\[O-])CSN
barrier: 21 ± 9 kJ/mol
reaction energy: -202 ± 9 kJ/mol

reactant: NSCC1=CC1.O=CC(=S)N=O
product: NS/C=C1\C[C@H]1[C@H](O)C(=S)N=O
barrier: 84 ± 9 kJ/mol
reaction energy: -149 ± 9 kJ/mol